Loss of ethanol: 6 computed examples (electronic energies, gas phase; products apart; closed-shell steps only; machine-learned potential, ±2 kJ/mol)

(barrier, reaction energy; kJ/mol)
- CCOC(NC)NN → C/N=C/NN.CCO: 172, 36
- CCOC(C)(O)C#CCP → CC(=O)C#CCP.CCO: 182, 38
- CCOC(NC)NN → C/N=C\NN.CCO: 186, 76
- CCOC(C)(N)CCPO → CC(=N)CCPO.CCO: 213, 48
- CCOC(N)(F)SC → CCO.CSC(=N)F: 264, 64
- CCOCCCCS → C=CCCS.CCO: 297, 66